Calculated reactions, lowest barriers found (gas phase, no zero-point energy; relative to separate molecules; products apart, ions in contact; closed-shell steps only)

From CCC#CNC(C)O

| product | barrier (kJ/mol) | reaction energy (kJ/mol) | kind |
|---|---|---|---|
| CC=O.CCC=C=N | 150 ± 2 | 11 ± 2 | loss of acetaldehyde |
| CC=O.CCC#CN | 200 ± 2 | 58 ± 2 | loss of acetaldehyde |
| C=CO.CCC=C=N | 212 ± 2 | 50 ± 2 |  |
| C/C=N\C#CCC.O | 233 ± 2 | 48 ± 2 | loss of water |
| C=CNC#CCC.O | 269 ± 2 | 69 ± 2 | loss of water |
| CCC=C=NC(C)O | 316 ± 2 | -46 ± 2 |  |


From COC(C)N(OC)C(C)=O

| product | barrier (kJ/mol) | reaction energy (kJ/mol) | kind |
|---|---|---|---|
| C=O.COC(C)/N=C(\C)O | 234 ± 3 | -47 ± 3 | loss of formaldehyde |
| C=O.COC(C)/N=C(/C)O | 251 ± 3 | -59 ± 3 | loss of formaldehyde |
| C=C(O)N(OC)C(C)OC | 298 ± 3 | 92 ± 3 | [1,3] hydrogen shift |
| CON1[C@@H](C)OC[C@]1(C)O | 346 ± 3 | 15 ± 3 |  |
| CC=O.CO/N=C(\C)OC | 361 ± 3 | 83 ± 3 | loss of acetaldehyde |


From CC/C(=C/C(C)C)C(O)F

| product | barrier (kJ/mol) | reaction energy (kJ/mol) | kind |
|---|---|---|---|
| CC/C(C=O)=C/C(C)C.F | 162 ± 3 | 27 ± 3 | loss of hydrogen fluoride |
| CC[C@@]1(CC(C)C)O[C@H]1F | 274 ± 3 | 42 ± 3 |  |
| C.C/C=C/C(CC)=C(\O)F | 330 ± 9 | 71 ± 3 | loss of methane |
| CC/C=C/C(C)C.O=CF | 332 ± 3 | 31 ± 3 |  |
| CC/C(C=C(C)C)=C/F.O | 342 ± 3 | 73 ± 3 | loss of water |


From CCN(/C(S)=N/C=N)C(N)Br

| product | barrier (kJ/mol) | reaction energy (kJ/mol) | kind |
|---|---|---|---|
| CCN(C=[NH2+])/C(S)=N/C=N.[Br-] | 52 ± 3 | 1 ± 3 | dissociation |
| CCN(C(=S)/N=C\N)C(N)Br | 74 ± 3 | -87 ± 3 | [1,5] hydrogen shift |
| CC/N=C(/S)NC=N.N=CBr | 209 ± 3 | 83 ± 3 |  |
| CCN/C(S)=N/C=N.N=CBr | 244 ± 3 | 49 ± 3 |  |
| C#N.CCN(C(=N)S)C(N)Br | 273 ± 3 | 36 ± 3 | loss of hydrogen cyanide |
| C=C.N=C/N=C(\S)NC(N)Br | 335 ± 3 | 79 ± 3 | loss of ethylene |


From C#C[C@@H]1C(=C)[C@H]1O

| product | barrier (kJ/mol) | reaction energy (kJ/mol) | kind |
|---|---|---|---|
| C#CC1=CC1=C.O | 283 ± 1 | 103 ± 1 | loss of water |


From COC(S)C#CCC(C)=S

| product | barrier (kJ/mol) | reaction energy (kJ/mol) | kind |
|---|---|---|---|
| CC(=S)CC#CC=S.CO | 163 ± 3 | 55 ± 3 | loss of methanol |
| CO[C@@H](S)C1=C=C[C@@H](C)S1 | 191 ± 3 | 88 ± 3 |  |
| C=O.CC(=S)CC=C=CS | 206 ± 3 | 37 ± 3 | loss of formaldehyde |
| COC(S)C#C/C=C(\C)S | 225 ± 3 | -6 ± 3 | [1,3] hydrogen shift |
| COC1S/C1=C/CC(C)=S | 258 ± 3 | -51 ± 3 |  |
| C=C(S)CC#CC(S)OC | 264 ± 3 | 17 ± 3 | [1,3] hydrogen shift |


From C=CC(N=C)C(C)C

| product | barrier (kJ/mol) | reaction energy (kJ/mol) | kind |
|---|---|---|---|
| C#N.C/C=C/C(C)C | 182 ± 2 | 1 ± 2 | loss of hydrogen cyanide |
| C=C/C=N/C.C=CC | 234 ± 2 | 81 ± 2 | loss of propene |
| C=CC.C=N/C=C\C | 249 ± 3 | 86 ± 2 | loss of propene |
| CC(C)C1=NCCC1 | 281 ± 3 | -111 ± 2 |  |
| C=N/C(=C/C)C(C)C | 339 ± 2 | -16 ± 2 | [1,3] hydrogen shift |
| C=N[C@@H]1CCC[C@@H]1C | 438 ± 2 | -68 ± 2 |  |


From C=CNCON.N=C([SiH3])PN

| product | barrier (kJ/mol) | reaction energy (kJ/mol) | kind |
|---|---|---|---|
| N=C([SiH3])P(N)CCNCON | 184 ± 9 | -100 ± 3 | addition |
| C=CN(CON)C(N)([SiH3])PN | 191 ± 4 | -42 ± 3 | addition |
| CC(NCON)NPC(=N)[SiH3] | 193 ± 3 | -64 ± 3 | addition |
| C=CN([SiH3])CON.N=CPN | 202 ± 3 | -45 ± 3 |  |